Easiest reactions found, calculated (gas phase, no zero-point energy; products apart; closed-shell steps only)

{
 "reactant": "O=CN(C[SiH3])CCCl",
 "reactions_kcal_mol": [
  {
   "product": "ClCCN1CO[SiH2]C1",
   "reaction_energy": -16.6,
   "barrier": 50.3,
   "error": 0.6
  },
  {
   "product": "C=CN(C=O)C[SiH3].Cl",
   "reaction_energy": 13.6,
   "barrier": 63.5,
   "error": 0.6,
   "type": "loss of hydrogen chloride"
  },
  {
   "product": "C=CCl.O/C=N/C[SiH3]",
   "reaction_energy": 34.5,
   "barrier": 65.0,
   "error": 0.6
  },
  {
   "product": "CCN(C=O)C[SiH2]Cl",
   "reaction_energy": -38.5,
   "barrier": 73.1,
   "error": 0.6
  },
  {
   "product": "C=[SiH2].O/C=N/CCCl",
   "reaction_energy": 45.5,
   "barrier": 74.7,
   "error": 0.6
  },
  {
   "product": "C=CCl.O/C=N\\C[SiH3]",
   "reaction_energy": 35.1,
   "barrier": 76.7,
   "error": 0.6
  },
  {
   "product": "C=CCl.O=CNC[SiH3]",
   "reaction_energy": 21.4,
   "barrier": 84.0,
   "error": 0.6
  }
 ]
}

---

{
 "reactant": "CC(=O)NCN(C)C=O",
 "reactions_kcal_mol": [
  {
   "product": "C/N=C/O.C=NC(C)=O",
   "reaction_energy": 44.3,
   "barrier": 43.8,
   "error": 0.6
  },
  {
   "product": "CC1=NCN(C)C(O)O1",
   "reaction_energy": 23.7,
   "barrier": 46.7,
   "error": 0.6
  },
  {
   "product": "C/C(O)=N\\CN(C)C=O",
   "reaction_energy": 14.3,
   "barrier": 48.7,
   "error": 0.6,
   "type": "[1,3] hydrogen shift"
  },
  {
   "product": "C=NC(C)=O.CNC=O",
   "reaction_energy": 32.8,
   "barrier": 63.5,
   "error": 0.6
  },
  {
   "product": "C/N=C\\O.C=NC(C)=O",
   "reaction_energy": 47.8,
   "barrier": 63.5,
   "error": 0.6
  },
  {
   "product": "C=C(O)NCN(C)C=O",
   "reaction_energy": 27.1,
   "barrier": 70.4,
   "error": 0.6,
   "type": "[1,3] hydrogen shift"
  },
  {
   "product": "CC(=O)N1CN(C)C1O",
   "reaction_energy": 30.4,
   "barrier": 70.6,
   "error": 0.6
  },
  {
   "product": "C=C=O.CN(C=O)CN",
   "reaction_energy": 43.3,
   "barrier": 80.8,
   "error": 0.6,
   "type": "loss of ketene"
  },
  {
   "product": "CN1CNC(C)(O)C1=O",
   "reaction_energy": 8.3,
   "barrier": 84.3,
   "error": 0.6
  },
  {
   "product": "C.CN(C=O)CN=C=O",
   "reaction_energy": 20.3,
   "barrier": 89.1,
   "error": 0.6,
   "type": "loss of methane"
  }
 ]
}

---

{
 "reactant": "CCCN(C=O)C[SiH3]",
 "reactions_kcal_mol": [
  {
   "product": "CCCN1CO[SiH2]C1",
   "reaction_energy": -16.1,
   "barrier": 51.2,
   "error": 0.6
  },
  {
   "product": "C=O.CCCN1C[SiH2]1",
   "reaction_energy": 46.1,
   "barrier": 73.5,
   "error": 0.6,
   "type": "loss of formaldehyde"
  },
  {
   "product": "CCCN(C=O)[SiH2]C",
   "reaction_energy": -31.0,
   "barrier": 76.4,
   "error": 0.6
  },
  {
   "product": "C=[SiH2].CCC/N=C\\O",
   "reaction_energy": 50.1,
   "barrier": 84.1,
   "error": 0.6
  },
  {
   "product": "OC1CCCN1C[SiH3]",
   "reaction_energy": 8.9,
   "barrier": 85.3,
   "error": 0.6
  },
  {
   "product": "C=O.CCC/N=C\\[SiH3]",
   "reaction_energy": 43.9,
   "barrier": 90.6,
   "error": 0.6,
   "type": "loss of formaldehyde"
  }
 ]
}

---

{
 "reactant": "CC(=O)CN(C=O)CB(O)O",
 "reactions_kcal_mol": [
  {
   "product": "CC(=O)CN1CB(O)OC1O",
   "reaction_energy": 13.2,
   "barrier": 49.8,
   "error": 0.8
  },
  {
   "product": "C=C(C)O.O=C/N=C\\B(O)O",
   "reaction_energy": 39.5,
   "barrier": 66.7,
   "error": 0.8
  },
  {
   "product": "C=C(C)O.O=C=NCB(O)O",
   "reaction_energy": 18.0,
   "barrier": 87.4,
   "error": 0.8
  }
 ]
}

---

{
 "reactant": "C=CCCN(C=O)CC",
 "reactions_kcal_mol": [
  {
   "product": "C=CC=C.CC/N=C/O",
   "reaction_energy": 28.2,
   "barrier": 56.5,
   "error": 0.7,
   "type": "loss of butadiene"
  },
  {
   "product": "CCN1CC=CCC1O",
   "reaction_energy": 5.9,
   "barrier": 59.2,
   "error": 0.7
  },
  {
   "product": "C=C.C=CCC/N=C/O",
   "reaction_energy": 34.2,
   "barrier": 64.1,
   "error": 0.6,
   "type": "loss of ethylene"
  },
  {
   "product": "C=C.C=CCC/N=C\\O",
   "reaction_energy": 37.4,
   "barrier": 81.1,
   "error": 0.6,
   "type": "loss of ethylene"
  },
  {
   "product": "C=C1CCN(CC)C1O",
   "reaction_energy": 6.5,
   "barrier": 81.7,
   "error": 0.6
  },
  {
   "product": "C=C.C=CCCNC=O",
   "reaction_energy": 22.7,
   "barrier": 88.5,
   "error": 0.6,
   "type": "loss of ethylene"
  },
  {
   "product": "C=CCCN=C=O.CC",
   "reaction_energy": 8.5,
   "barrier": 92.3,
   "error": 0.6,
   "type": "loss of ethane"
  },
  {
   "product": "C=CCC/N=C\\C.C=O",
   "reaction_energy": 42.1,
   "barrier": 96.7,
   "error": 0.6,
   "type": "loss of formaldehyde"
  }
 ]
}

---

{
 "reactant": "NCN(C=O)Cc1ccncc1",
 "reactions_kcal_mol": [
  {
   "product": "C=N.O/C=N/Cc1ccncc1",
   "reaction_energy": 33.2,
   "barrier": 41.4,
   "error": 0.8
  },
  {
   "product": "C=N.O/C=N\\Cc1ccncc1",
   "reaction_energy": 36.4,
   "barrier": 52.4,
   "error": 0.8
  },
  {
   "product": "C=N.O=CNCc1ccncc1",
   "reaction_energy": 21.2,
   "barrier": 62.5,
   "error": 0.9
  },
  {
   "product": "C=C1C=CN=CC1O/C=N/CN",
   "reaction_energy": 48.8,
   "barrier": 73.2,
   "error": 0.8,
   "type": "[3,3] sigmatropic shift"
  },
  {
   "product": "O=CN1CN[C@@H]2C=NC=C[C@H]2C1",
   "reaction_energy": 19.8,
   "barrier": 89.4,
   "error": 0.8
  }
 ]
}

---

{
 "reactant": "CS(=O)(=O)CN(C=O)CS(C)(=O)=O",
 "reactions_kcal_mol": [
  {
   "product": "CS(=O)(=O)CN1CS(C)(=O)(O)C1=O",
   "reaction_energy": 54.0,
   "barrier": 77.0,
   "error": 0.9
  },
  {
   "product": "C=S(C)(=O)O.CS(=O)(=O)/C=N/C=O",
   "reaction_energy": 78.1,
   "barrier": 100.9,
   "error": 1.0
  },
  {
   "product": "C=S(C)(=O)O.CS(=O)(=O)CN=C=O",
   "reaction_energy": 55.5,
   "barrier": 114.5,
   "error": 2.2
  }
 ]
}

---

{
 "reactant": "CCN(C=O)CCC(=O)O",
 "reactions_kcal_mol": [
  {
   "product": "C=C.O=C(O)CC/N=C/O",
   "reaction_energy": 32.8,
   "barrier": 63.9,
   "error": 0.7,
   "type": "loss of ethylene"
  },
  {
   "product": "CCN(C=O)CC.O=C=O",
   "reaction_energy": -5.0,
   "barrier": 75.3,
   "error": 0.7,
   "type": "loss of carbon dioxide"
  },
  {
   "product": "CCN(C=O)CC=C(O)O",
   "reaction_energy": 17.1,
   "barrier": 75.7,
   "error": 0.7,
   "type": "[1,3] hydrogen shift"
  },
  {
   "product": "CCN1CCC(O)OC1=O",
   "reaction_energy": 3.3,
   "barrier": 76.9,
   "error": 0.7
  },
  {
   "product": "C=C.O=CNCCC(=O)O",
   "reaction_energy": 20.1,
   "barrier": 88.0,
   "error": 0.7,
   "type": "loss of ethylene"
  },
  {
   "product": "C=NCCC(=O)O.CC=O",
   "reaction_energy": 35.0,
   "barrier": 104.5,
   "error": 0.7,
   "type": "loss of acetaldehyde"
  }
 ]
}